Computed reactions and their energies (gas phase, electronic energies; relative to separate molecules; closed-shell steps only; ±0.019 eV)

{"reactant": "CCC#CO.O[C@@H]1C[C@@H](O)C1", "reactions_ev": [{"product": "CC[C@H]([C]O)C1[C@H](O)C[C@H]1O", "reaction_energy": -0.12, "type": "addition"}, {"product": "CCC(=C(O)O)[C@@H]1C[C@@H](O)C1", "reaction_energy": -2.21}, {"product": "CC=C=C(O)[C@H](O)C[C@H](C)O", "reaction_energy": -1.82}]}